Calculated relative energies of isomers, kJ/mol (electronic energies, gas phase; best shapes found; machine-learned potential, ±2 kJ/mol)

| isomer | energy |
|---|---|
| Cc1ccc(NC(=S)NC(=O)O)cc1 | 0 |
| Cc1ccc(/N=C(/S)NC(=O)O)cc1 | 63 |
| Cc1ccc([NH2+]C(=S)/N=C(\[O-])O)cc1 | 126 |

| isomer | energy |
|---|---|
| CNC(=S)NP(C)C | 0 |
| CNC(=N)SP(C)C | 35 |
| CSC(=N)NP(C)C | 41 |
| C/N=C(/S)NP(C)C | 82 |
| C[NH2+]/C([S-])=N/P(C)C | 112 |
| C/N=C(\[S-])[NH2+]P(C)C | 130 |

| isomer | energy |
|---|---|
| CCC1C=NCC1(C)C | 0 |
| C=N/C=C(/CC)C(C)C | 80 |
| C=NCC(CC)C(=C)C | 95 |
| C=NCC(CC)=C(C)C | 95 |
| CCC1[C]NCC1(C)C | 136 |
| CCC1C=[NH+][CH-]C1(C)C | 152 |

| isomer | energy |
|---|---|
| C#CC(C)(N)CN | 0 |
| C=C1NC1(C)CN | 24 |
| CC12CNC[C-]1[NH2+]2 | 149 |

| isomer | energy |
|---|---|
| N=C(N)SC1C=CC=CC1=O | 0 |
| NC(=S)NOc1ccccc1 | 57 |
| N/C(S)=N\Oc1ccccc1 | 83 |
| N/C(S)=N/Oc1ccccc1 | 85 |
| S=C1NO[C@@H]2C=CC=C[C@H]2N1 | 167 |
| [NH3+]/C([S-])=N/Oc1ccccc1 | 168 |
| NC1=NO[C@@H]2C=CC=C[C@H]2S1 | 178 |
| N=C1NOC2(C=CC=CC2)S1 | 185 |

| isomer | energy |
|---|---|
| COC(=O)NC(=N)SN(C)C | 0 |
| COC(=O)NC(=S)NN(C)C | 17 |
| COC(=O)[NH2+]/C([S-])=N/N(C)C | 188 |

| isomer | energy |
|---|---|
| CC(=O)OSC(=N)N | 0 |
| CC(=O)ONC(N)=S | 58 |
| CC(=O)O/N=C(\N)S | 89 |
| CC(=O)ONC(=N)S | 114 |
| C/C(O)=[N+](\[O-])C(N)=S | 117 |
| CC1(O)ONC(=N)S1 | 132 |
| CC(=O)O/N=C(/[NH3+])[S-] | 165 |
| CC(=O)O[NH2+]C(=N)[S-] | 177 |
| C=C1ONC(N)(S)O1 | 204 |

| isomer | energy |
|---|---|
| ClNC1=NCC=CS1 | 0 |
| C#CCNC(=S)NCl | 88 |
| C#CCN/C(S)=N\Cl | 121 |
| C=C=CSC(=N)NCl | 124 |
| C#CC/N=C(/S)NCl | 172 |
| C#CC[NH2+]/C([S-])=N/Cl | 179 |
| C#CC/N=C(\[S-])[NH2+]Cl | 228 |

| isomer | energy |
|---|---|
| CCC(C)C#CC(=O)C(N)=O | 0 |
| CCC(C)/C=C1/N=C(O)C1=O | 50 |
| CCC(C)C#CC(=O)C(=N)O | 57 |

| isomer | energy |
|---|---|
| O=CNC(=S)Nc1ccc(F)cc1 | 0 |
| [O-]/C=N/C(=S)[NH2+]c1ccc(F)cc1 | 152 |
| O=C/N=C1/N[C@@H]2C=CC(F)=C[C@H]2S1 | 165 |
| O/C=[NH+]\C([S-])=N/c1ccc(F)cc1 | 185 |